Calculated reaction energies (gas phase, no zero-point energy; products in contact; from a machine-learned potential, ±0.7 kcal/mol)

From C=CC(=O)C1CC(OC)=N1
→ C=CC(=O)/C=N/C(=C)OC: ΔE = 4 kcal/mol
→ COC1(CC=C=O)CC=N1: ΔE = 15 kcal/mol
→ C=C=C1O[C@@]2(OC)C[C@@H]1N2: ΔE = 35 kcal/mol
→ C=C=C(O)C1CC(OC)=N1: ΔE = 25 kcal/mol
→ C=CC(=O)C1CC(=O)N1C: ΔE = -22 kcal/mol
→ C=CC(=O)C1C=C(OC)N1: ΔE = 15 kcal/mol

From C=[N+](COC)CC1CCC1
→ C=[N+](COC)C1CCCC1: ΔE = -21 kcal/mol
→ C1=CCC1.C=[N+](C)COC: ΔE = 29 kcal/mol
→ C1CC(C[NH+]2CC2)C1.C=O: ΔE = 6 kcal/mol